Calculated barriers (gas phase, no zero-point energy; relative to separate molecules; closed-shell steps only; machine-learned potential)

C[S:3]([CH:2]1C=[CH:1]CCC1F)=[O:4] → C[S:3][O:4][C@H:1]1C=[CH:2][C@H](F)CC1 ([2,3] sigmatropic shift): broken C2–S3; formed C1–O4; activation energy 1.09 ± 0.03 eV

C[S:3]([CH:2]1C=[CH:1]CCC1F)=[O:4] → C[S:3][O:4][C@@H:1]1C=[CH:2][C@H](F)CC1 ([2,3] sigmatropic shift): broken C2–S3; formed C1–O4; activation energy 1.38 ± 0.03 eV

O=[S:3]([CH:2]1C=[CH:1]CCC1F)[CH3:4] → FC1CC[CH2:1]C=[CH:2]1.O=[S:3]=[CH2:4] (fragmentation): broken C2–S3, C4–H5; formed C1–H5; activation energy 1.83 ± 0.03 eV

CS([CH:1]1C=CCCC1F)=[O:2] → C[S+]([C-:1]1C=CCCC1F)[OH:2] ([1,3] hydrogen shift): broken C1–H3; formed O2–H3; activation energy 2.04 ± 0.03 eV

FC1CCC=CC1S([CH3:1])=[O:2] → FC1CCC=CC1[S+]([CH2-:1])[OH:2] ([1,3] hydrogen shift): broken C1–H3; formed O2–H3; activation energy 2.24 ± 0.03 eV

---

CS[C@@H]1CC[CH:1]=C[C@H:2]1[N:3](C)[CH3:4] → CSC1CC[CH2:1]C=[CH:2]1.C[N:3]=[CH2:4] (fragmentation): broken C2–N3, C4–H5; formed C1–H5; activation energy 2.27 ± 0.03 eV

CS[C@H]1CC[CH:1]=[CH:2][C@@H]1N(C)[CH3:3] → CS[C@H]1CC[CH2:1][C@H:2]2[C@@H]1N(C)[CH2:3]2 (rearrangement): broken C3–H4; formed C1–H4, C2–C3; activation energy 4.29 ± 0.03 eV

---

BCC/[CH:1]=N/[CH3:2].O=c1os[cH:4][cH:3]1 → BCC[C@H:1](N=[CH2:2])[C@@H:3]1C(=O)OS[CH2:4]1 (addition): broken C2–H5; formed C1–C3, H5–C4; activation energy 1.52 ± 0.04 eV

BCC/[CH:1]=N/[CH3:2].c1c[c:4](=[O:3])os1 → BCC[C@@H:1](N=[CH2:2])[C@:4]1([OH:3])C=CSO1 (addition): broken C2–H5; formed C1–C4, H5–O3; activation energy 2.16 ± 0.04 eV

BC[CH2:1]/C=N/C.O=c1os[cH:3][cH:2]1 → BC[C@H:1](/C=N/C)[C@H:3]1SOC(=O)[CH2:2]1 (addition): broken C1–H4; formed C1–C3, H4–C2; activation energy 3.54 ± 0.04 eV

BCC/C=N/[CH3:1].O=c1os[cH:3][cH:2]1 → BCC/C=N/[CH2:1][CH:3]1SOC(=O)[CH2:2]1 (addition): broken C1–H4; formed C1–C3, H4–C2; activation energy 3.67 ± 0.04 eV

---

CCN(C)C[CH:1]([NH2:2])[F:3] → CCN(C)C[CH:1]=[NH:2].[FH:3] (loss of hydrogen fluoride): broken C1–F3, N2–H4; formed F3–H4; activation energy 1.75 ± 0.02 eV

CCN(C)[CH2:1][CH:2](N)[F:3] → CCN(C)/[CH:1]=[CH:2]\N.[FH:3] (loss of hydrogen fluoride): broken C1–H4, C2–F3; formed F3–H4; activation energy 1.87 ± 0.02 eV

CCN(C)[CH2:1][CH:2](N)[F:3] → CCN(C)/[CH:1]=[CH:2]/N.[FH:3] (loss of hydrogen fluoride): broken C1–H4, C2–F3; formed F3–H4; activation energy 2.18 ± 0.02 eV

C[N:3](CC(N)F)[CH2:2][CH3:1] → C[NH:3]CC(N)F.[CH2:1]=[CH2:2] (loss of ethylene): broken C1–H4, C2–N3; formed N3–H4; activation energy 3.05 ± 0.02 eV

---

CN(O)[C:1](F)=[NH:2].NC(F)[CH:3](O)O → CN(O)[C@:1](F)([NH2:2])[C:3](O)(O)[C@@H](N)F (addition): broken C3–H4; formed C1–C3, N2–H4; activation energy 2.64 ± 0.04 eV

---

CC(C)[CH:2]1[CH2:1]C=C[CH2:4][CH2:3]1 → C(C=[CH2:4])=[CH2:1].CC(C)[CH:2]=[CH2:3] (retro-[4+2] cycloaddition): broken C1–C2, C3–C4; activation energy 3.01 ± 0.02 eV

CC(C)[CH:3]1[CH2:2]C=[CH:1]C[CH2:4]1 → CC(C)/[CH:3]=[CH:4]/C[CH2:1]C=[CH2:2] (rearrangement): broken C2–C3, C4–H5; formed C1–H5; activation energy 3.83 ± 0.02 eV

CC(C)[CH:2]1C[CH:1]=C[CH2:4][CH2:3]1 → CC(C)[C:2](C[CH2:1]C=[CH2:4])=[CH2:3] (rearrangement): broken C2–H5, C3–C4; formed C1–H5; activation energy 3.87 ± 0.02 eV

CC(C1CC[CH:1]=[CH:2]C1)[CH3:3] → C[C@@H]1[C@@H]2CC[C@@H:1]([CH2:2]C2)[CH2:3]1 (rearrangement): broken C3–H4; formed C1–C3, C2–H4; activation energy 4.61 ± 0.02 eV

C[CH:3](C)C1CC[CH:1]=[CH:2]C1 → C[C:3]1(C)[C@@H]2CC[C@H:1]1[CH2:2]C2 (rearrangement): broken C3–H4; formed C1–C3, C2–H4; activation energy 4.62 ± 0.02 eV

C[CH:2]([CH:1]1CC=CCC1)[CH3:3] → C1=CC[CH2:1]CC1.C[CH:2]=[CH2:3] (loss of propene): broken C1–C2, C3–H4; formed C1–H4; activation energy 4.82 ± 0.02 eV